Lowest calculated barriers found (gas phase, no zero-point energy; reactants and products apart)

C=C=C(O)C(=C)C=N

| product | barrier (kcal/mol) | reaction energy (kcal/mol) |
|---|---|---|
| C=C1CC(C=N)=C1O | 32.2 ± 0.6 | -12.2 ± 0.6 |
| C=C1C(=O)C(=C)C1N | 35.2 ± 0.6 | -14.0 ± 0.6 |
| C=C1NC=C(C)C1=O | 55.9 ± 0.6 | -47.1 ± 0.6 |

CC1=C(P)CC1C

| product | barrier (kcal/mol) | reaction energy (kcal/mol) |
|---|---|---|
| C=C(P)/C(C)=C/C | 35.6 ± 0.5 | -2.8 ± 0.5 |
| CC1=C=[PH2]CC1C | 74.7 ± 2.1 | 29.6 ± 0.5 |
| CC(=C=P)C(C)C | 77.7 ± 0.5 | 1.7 ± 0.5 |
| C[C@]12C[C@H]1C[C@@H]2P | 86.0 ± 2.1 | 10.1 ± 0.5 |

C/N=C(\N=N)C1(Br)CC1

| product | barrier (kcal/mol) | reaction energy (kcal/mol) |
|---|---|---|
| C=N/C(=N\N)C1(Br)CC1 | 24.4 ± 0.6 | -10.8 ± 0.6 |
| C=N[C-]([NH+]=N)C1(Br)CC1 | 40.8 ± 0.7 | 6.2 ± 0.7 |
| C=C(CBr)/C(N=N)=N/C | 51.7 ± 2.1 | -10.1 ± 0.6 |
| CN1CCC(Br)=C1N=N | 54.3 ± 2.1 | -16.0 ± 0.6 |
| Br.C=NC(N=N)=C1CC1 | 63.2 ± 0.6 | 29.4 ± 0.6 |
| Br.C/N=C(\N=N)C1=CC1 | 68.1 ± 2.1 | 41.7 ± 0.6 |
| BrC1=CC1.CN=C=NN | 69.8 ± 0.7 | 51.3 ± 0.7 |

C=C(O)C(C)=S.C[C@H]1CS[C@H]1C

| product | barrier (kcal/mol) | reaction energy (kcal/mol) |
|---|---|---|
| C/C(S)=C(\O)C[C@H]1S[C@@H](C)[C@H]1C | 52.9 ± 0.9 | -17.5 ± 0.8 |

C=C[C@](C)(F)[C@@H](Br)N(C)O

| product | barrier (kcal/mol) | reaction energy (kcal/mol) |
|---|---|---|
| C[C@H]1ON(C)[C@H](Br)[C@@]1(C)F | 53.5 ± 0.7 | -14.1 ± 0.7 |
| C=CC(=C)C(Br)N(C)O.F | 55.6 ± 0.8 | 12.2 ± 0.7 |
| C=C/C(C)=C(/Br)N(C)O.F | 60.1 ± 0.7 | 12.1 ± 0.7 |
| CN1OCC[C@](C)(F)[C@H]1Br | 63.2 ± 0.7 | -17.3 ± 0.7 |
| C=C[C@](C)(F)[C@@H](Br)N=C.O | 63.4 ± 0.7 | -21.3 ± 0.7 |

C=NCN(S)C[SiH3]

| product | barrier (kcal/mol) | reaction energy (kcal/mol) |
|---|---|---|
| [SiH3]CN1CNCS1 | 35.5 ± 0.5 | -14.3 ± 0.5 |
| CN1CN(S)C[SiH2]1 | 47.6 ± 0.5 | -30.7 ± 0.5 |
| C=NC.[SiH3]/C=N/S | 50.3 ± 0.5 | 15.2 ± 0.5 |
| C=NCN=C.[SiH3]S | 59.5 ± 0.5 | -7.7 ± 0.5 |